Lowest calculated barriers found (gas phase, no zero-point energy; products apart; from a machine-learned potential, ±0.6 kcal/mol)

**FC#C/N=C/C(F)Br**
→ F/C=C/N=C=C(F)Br: barrier 52.4 kcal/mol   reaction energy -14.6 kcal/mol
→ FC#CN/C=C(/F)Br: barrier 69.5 kcal/mol   reaction energy 7.2 kcal/mol
→ F.FC#CN=C=CBr: barrier 82.9 kcal/mol   reaction energy 33.9 kcal/mol